Calculated barriers (gas phase, no zero-point energy; relative to separate molecules; closed-shell steps only)

# COCC(C)=C=C(C)CO

| product | barrier (kJ/mol) |
|---|---|
| COCC(C)C1=C(C)CO1 | 323 ± 3 |
| C=O.CC=C=C(C)COC | 364 ± 2 |
| COCC1(C)C=C(C)CO1 | 367 ± 2 |

# CSC1(N)CC(F)=CO1

| product | barrier (kJ/mol) |
|---|---|
| CSC(=N)CC(F)C=O | 137 ± 3 |
| CSC(=N)C/C(F)=C\O | 157 ± 3 |
| CS.N=C1CC(F)=CO1 | 186 ± 3 |
| CSC(N)/C=C(/F)C=O | 250 ± 3 |

# CN1C2(C)OC12N=O

| product | barrier (kJ/mol) |
|---|---|
| Cc1onc([O-])[n+]1C | 86 ± 2 |

# C=N/C=C\SC.OCOOF

| product | barrier (kJ/mol) |
|---|---|
| CSC(/C=N/CF)OOCO | 88 ± 9 |

# C=C1ON[C@H](N)[C@@]1(C)CC=O

| product | barrier (kJ/mol) |
|---|---|
| C=COCC1=C(C)C(N)NO1 | 215 ± 3 |
| C[C@@]12[C@@H](N)NO[C@]1(C)[C@H]2C=O | 239 ± 3 |
| C=C1ONC(N)=C1C.C=CO | 256 ± 3 |
| C=C1ON[C@H](N)[C@@]1(C)/C=C/O | 287 ± 3 |
| C=C1ON[C@@H]2NOCC[C@@]12C | 390 ± 9 |

# CC=C=NCCl.C[C@H]1C[C@@H](F)S1

| product | barrier (kJ/mol) |
|---|---|
| C[C@H]1[C]N(CCl)S[C@H](F)C[C@@H]1C | 254 ± 9 |